Calculated barriers (gas phase, no zero-point energy; machine-learned potential, ±0.6 kcal/mol)

# CCS[C@H](S)[C@H](C)N

| product | barrier (kcal/mol) | kind |
|---|---|---|
| CC(N)C=S.CCS | 36.1 |  |
| CCS[C-](S)C(C)[NH3+] | 59.7 | [1,3] hydrogen shift |
| C=CC(S)SCC.N | 73.2 | loss of ammonia |
| CCN.CCSC=S | 73.7 |  |
| CCS[C@@H](N)[C@@H](C)S | 86.7 |  |
| CC=N.CCSCS | 97.3 |  |